Easiest reactions found, calculated (gas phase, no zero-point energy; relative to separate molecules; products apart, ions in contact)

{"reactant": "CC/C(C#CO)=N/CO", "reactions_kcal_mol": [{"product": "CCC(=C=CO)/N=C/O", "barrier": 34.1, "reaction_energy": -17.4, "error": 0.6, "type": "[1,5] hydrogen shift"}, {"product": "C=O.CCC(=N)C#CO", "barrier": 44.9, "reaction_energy": 17.7, "error": 0.6, "type": "loss of formaldehyde"}]}

* * *

{"reactant": "CCC(N)(CCCN)NC", "reactions_kcal_mol": [{"product": "CCC(=N)CCCN.CN", "barrier": 54.2, "reaction_energy": 12.2, "error": 0.7, "type": "loss of methylamine"}, {"product": "CC.CNC(=N)CCCN", "barrier": 86.3, "reaction_energy": 4.7, "error": 0.7, "type": "loss of ethane"}, {"product": "C=N.CC[C-]([NH3+])CCCN", "barrier": 89.5, "reaction_energy": 77.5, "error": 0.7}]}

* * *

{"reactant": "BrC1=C2SC12.O=C1O[SiH2]1", "reactions_kcal_mol": [{"product": "O=C1O[Si@@H]1[C@H]1SC=C1Br", "barrier": 0.2, "reaction_energy": -91.1, "error": 0.6}, {"product": "S=C=C(Br)C1O[SiH2]1.[C-]#[O+]", "barrier": 17.1, "reaction_energy": -65.6, "error": 0.7}]}

* * *

{"reactant": "COC=C1CCC1", "reactions_kcal_mol": [{"product": "C=C1CCC1OC", "barrier": 52.5, "reaction_energy": -1.1, "error": 2.0, "type": "[1,3] shift of a group"}]}

* * *

{"reactant": "N/C=C/[S+]1[BH2-]C1.N=N/C=N\\O", "reactions_kcal_mol": [{"product": "N/C=C/[S+]1[BH2-]C1[NH2+]/N=C\\[N-]O", "barrier": 47.0, "reaction_energy": -1.8, "error": 2.1, "type": "addition"}, {"product": "N/C=C/SCBN/N=C\\NO", "barrier": 53.3, "reaction_energy": -52.9, "error": 0.8}]}

* * *

{"reactant": "ClC1=NCBC1.FOC1(S)CS1", "reactions_kcal_mol": [{"product": "F.[CH]/N=C(/Cl)CBOC1(S)CS1", "barrier": 0.5, "reaction_energy": -69.5, "error": 0.9}, {"product": "C=[N+]=C(Cl)CBF.O=C(S)C[S-]", "barrier": 1.9, "reaction_energy": -73.9, "error": 2.2}]}

* * *

{"reactant": "NC1(OC(F)=C=O)CO1", "reactions_kcal_mol": [{"product": "N=C1CO1.O=CC(=O)F", "barrier": 27.8, "reaction_energy": -16.7, "error": 0.7}, {"product": "N=C(CO)OC(F)=C=O", "barrier": 31.2, "reaction_energy": -17.9, "error": 0.6}, {"product": "C=C(N)OC(=O)C(=O)F", "barrier": 40.0, "reaction_energy": -66.1, "error": 0.6}, {"product": "[O-]c1[nH+]c(CO)oc1F", "barrier": 40.9, "reaction_energy": -31.9, "error": 0.9}, {"product": "COC(=N)OC(F)=C=O", "barrier": 59.3, "reaction_energy": -17.3, "error": 0.7}]}

* * *

{"reactant": "C1=CCOCC=1.CC1=C(O)N(C)N1F", "reactions_kcal_mol": [{"product": "C=C1N(F)N(C)[C@@]1(O)[C@H]1C=CCOC1", "barrier": 18.5, "reaction_energy": -69.2, "error": 1.0, "type": "addition"}]}

* * *

{"reactant": "C/C(Cl)=C/CF.CNC1=CS1", "reactions_kcal_mol": [{"product": "CNC(=S)[C@@H]1[C@@H](CF)[C@@]1(C)Cl", "barrier": 10.2, "reaction_energy": -65.3, "error": 0.9}, {"product": "C[NH+]1[C-]2SC2C(CF)C1(C)Cl", "barrier": 18.8, "reaction_energy": -12.1, "error": 0.8, "type": "[3+2] cycloaddition"}, {"product": "CN[C@@]1([C@](C)(Cl)/C=C/F)CS1", "barrier": 27.5, "reaction_energy": -47.8, "error": 1.0, "type": "addition"}]}

* * *

{"reactant": "CC/C=N/C=O.O=C1OON1O", "reactions_kcal_mol": [{"product": "CCC(/N=C\\O)ON1OOC1=O", "barrier": 11.9, "reaction_energy": -14.3, "error": 0.9, "type": "addition"}]}

* * *

{"reactant": "C/C=C1/CCN1.C=C(C=O)CCl", "reactions_kcal_mol": [{"product": "C[C@@H]1CC(CCl)=CO[C@@]12CCN2", "barrier": 12.2, "reaction_energy": -34.5, "error": 0.9, "type": "[4+2] cycloaddition"}]}

* * *

{"reactant": "C=C=NC(C)N.CC1(N)C=C1O", "reactions_kcal_mol": [{"product": "C#CN([C@H](C)N)[C@@H]1[C@@H](O)[C@@]1(C)N", "barrier": 41.4, "reaction_energy": -26.3, "error": 0.8, "type": "addition"}, {"product": "C/C(=N/[C@@H](C)N)N[C@]1(C)C=C1O", "barrier": 49.6, "reaction_energy": -32.8, "error": 0.9, "type": "addition"}]}